Loss of ammonia, calculated (gas phase, electronic energies; products apart; closed-shell steps only; ±2 kJ/mol)

(barrier, reaction energy; kJ/mol)
CCC(N)(SC)SC | CC=C(SC)SC.N | 310 | 59
C=CB(C)CC(N)NOC | C=CB(C)C/C=N/OC.N | 236 | 26
C[SiH2]CC(N)O | C[SiH2]CC=O.N | 172 | 35
CN[C@](C)(N)[C@@H](F)Br | C/N=C(\C)C(F)Br.N | 247 | 52
C=C(ON=C=NC)C(C)N | C=CC(=C)ON=C=NC.N | 323 | 61
C=CCCCNN | C=CCCC=N.N | 315 | -57